Computed activation energies (gas phase, electronic energies; relative to separate molecules; closed-shell steps only; machine-learned potential)

product, barrier (kJ/mol)

From CC(C)COCc1ccc(C#N)cc1
CC(C)C.N#Cc1ccc(C=O)cc1	387 ± 9

From C/C(=C/N(C)Cl)O/C(C)=C/N
CC#CN.CC(=O)CN(C)Cl	248 ± 3
C=C=CN.CC(=O)CN(C)Cl	250 ± 3
C=C=CN(C)Cl.CC(=O)CN	269 ± 3
CC1=[O+][C-](C)[C@@H](N(C)Cl)[C@H]1N	289 ± 9

From C=C/C(=C\C(C)OC)C(C)C
C/C=C\C(=C/COC)C(C)C	242 ± 2
C=C=C(/C=C\C)C(C)C.CO	306 ± 2

From CCC1C=C1O.N=C(CP)ON
CC/C=C(\O)[C@@H]1N[C@@]1(CP)ON	220 ± 9

From NC(=O)COCc1ccc(N)cc1
NC1=C[C@@H]2NC(=O)COC[C@H]2C=C1	336 ± 4
N=C1C=CC(COCC(N)=O)=CC1	346 ± 4
COCc1ccc(N)cc1.N=C=O	438 ± 4

From C=CC(C)(C)N
C=[C-]C(C)(C)[NH3+]	298 ± 2
C=CC(=C)C.N	305 ± 2
CC1NC1(C)C	322 ± 2
C=C.CC(C)=N	327 ± 9